Easiest reactions found, calculated (gas phase, electronic energies; products apart; ±1.7 kJ/mol)

Start: COOC(=O)CC(=O)OC
→ C=O.COC(=O)CC(=O)O: barrier 155 kJ/mol; energy change -210 kJ/mol
→ COOC(=O)/C=C(\O)OC: barrier 274 kJ/mol; energy change +40 kJ/mol
→ COO/C(O)=C/C(=O)OC: barrier 280 kJ/mol; energy change +34 kJ/mol